Lowest calculated barriers found (electronic energies, gas phase; reactants and products apart; closed-shell steps only)

reaction, barrier, reaction energy (kJ/mol)
SC1=N[C@@H]2C[C@H]1O2 -> S[C@]12N=CC[C@H]1O2 | 139 ± 2 | -58 ± 2
SC1=N[C@@H]2C[C@H]1O2 -> S=C1N[C@@H]2C[C@H]1O2 | 147 ± 2 | -49 ± 2
SC1=N[C@@H]2C[C@H]1O2 -> C=C/N=C(/S)C=O | 148 ± 2 | -70 ± 2
SC1=N[C@@H]2C[C@H]1O2 -> C=C/C(S)=N\C=O | 184 ± 9 | -113 ± 2
C=C(S)[SiH2]C.N=CC(N)(O)F -> C[SiH2]C(=S)CNCC(N)(O)F | 146 ± 3 | -75 ± 3
C=C(S)[SiH2]C.N=CC(N)(O)F -> C[SiH2][C@@H](S)CO[C@@](N)(F)C=N | 231 ± 3 | -43 ± 3
B[C@@H](C)[C@H]1C=C(F)NC[C@@H]1O -> BC(C)C1=CCNC(F)=C1.O | 263 ± 3 | +29 ± 3
B[C@@H](C)[C@H]1C=C(F)NC[C@@H]1O -> B[C@@H](C)[C@H]1C=C=NC[C@@H]1O.F | 325 ± 3 | +215 ± 3
B[C@@H](C)[C@H]1C=C(F)NC[C@@H]1O -> BC(C)C/C=C(/F)NCC=O | 375 ± 3 | +59 ± 3
C=C(/C=N\SC)CCBr -> CC/C(=C\N=S)CCBr | 271 ± 3 | +44 ± 9
ONNC#CCCOC1CC1 -> N=C=CCCOC1CC1.N=O | 134 ± 3 | -7 ± 9
ONNC#CCCOC1CC1 -> N=O.NC#CCCOC1CC1 | 211 ± 3 | +40 ± 3
ONNC#CCCOC1CC1 -> [O-]/[NH+]=N\C=C\CCOC1CC1 | 299 ± 3 | -138 ± 3
CCC(Cl)(CC)S/C(Cl)=N/C -> C/C=C(\Cl)CC.CNC(=S)Cl | 186 ± 3 | +43 ± 3
CCC(Cl)(CC)S/C(Cl)=N/C -> CC[C-](CC)[S+](Cl)/C(Cl)=N/C | 192 ± 3 | +154 ± 3
CCC(Cl)(CC)S/C(Cl)=N/C -> CCC(Cl)(CC)N(C)C(=S)Cl | 257 ± 3 | +12 ± 3
CCC(Cl)(CC)S/C(Cl)=N/C -> CCC(CC)(SCl)/C(Cl)=N/C | 263 ± 3 | -4 ± 3
CCC(Cl)(CC)S/C(Cl)=N/C -> CCC(C)(CCl)S/C(Cl)=N/C | 318 ± 3 | +4 ± 3
C[C@@H](Cl)O/C=N/[C@@H]1CO1 -> C=CO/C=N/C1CO1.Cl | 212 ± 3 | +91 ± 3
C[C@@H](Cl)O/C=N/[C@@H]1CO1 -> CC(Cl)O/C=N/CC=O | 222 ± 3 | -72 ± 3
C[C@@H](Cl)O/C=N/[C@@H]1CO1 -> CC(=O)/N=C/OC(C)Cl | 260 ± 9 | -143 ± 3
C[C@@H](Cl)O/C=N/[C@@H]1CO1 -> C=CCl.O/C=N/C1CO1 | 296 ± 3 | +80 ± 3
C[C@@H](Cl)O/C=N/[C@@H]1CO1 -> CC(=O)Cl.[CH]NC1CO1 | 352 ± 3 | +199 ± 3
O=C1SCOCC1F -> O=CC(F)COC=S | 261 ± 2 | +43 ± 2
O=C1SCOCC1F -> F.O=C1C=COCS1 | 263 ± 2 | 0 ± 2
O=C1SCOCC1F -> O=C=C(F)COCS | 281 ± 3 | +154 ± 2
O=C1SCOCC1F -> C=C(F)C(=O)SCO | 291 ± 3 | +4 ± 2
O=C1SCOCC1F -> O=C1SCOC1CF | 326 ± 2 | -24 ± 2
O=C1SCOCC1F -> CSC(=O)C(F)C=O | 356 ± 9 | -14 ± 2
O=C1SCOCC1F -> CC(F)C(=O)SC=O | 382 ± 9 | -44 ± 2
COC(C)C1(CS)CC1 -> CC[C@@]1([C@H](C)OC)CS1 | 230 ± 3 | -46 ± 3
COC(C)C1(CS)CC1 -> CC/C(=C/S)C(C)OC | 330 ± 9 | -34 ± 3
COC(C)C1(CS)CC1 -> C=S.COC(C)C1CC1 | 333 ± 3 | +118 ± 3
CC/C(O)=C(/C)S -> CC[C@@]1(O)S[C@@H]1C | 174 ± 2 | -10 ± 2
CC/C(O)=C(/C)S -> C/C=C(/O)C(C)=S.[H][H] | 245 ± 2 | +123 ± 2
CC/C(O)=C(/C)S -> C.C=C(O)C(C)=S | 285 ± 2 | +45 ± 2
CC/C(O)=C(/C)S -> C=C=C(O)CC.S | 366 ± 2 | +155 ± 2
CON[SiH2]C.CO[SiH2]CCl -> CON([SiH2]C)[SiH](CCl)OC.[H][H] | 156 ± 3 | -61 ± 3
CON[SiH2]C.CO[SiH2]CCl -> CO[SiH](CCl)OC.C[SiH2]N | 247 ± 9 | -345 ± 3
CC1=NC(NCN)C1=O -> CC(=C=O)/N=C/NCN | 109 ± 3 | -14 ± 3
CC1=NC(NCN)C1=O -> C/C=N/C1NCNC1=O | 211 ± 3 | -125 ± 3
CC1=NC(NCN)C1=O -> C=N.CC1=NC(N)C1=O | 266 ± 3 | +75 ± 3